Lowest calculated barriers found (electronic energies, gas phase; products apart; ±0.3 kcal/mol)

reactant: C=C1CC(O)=C1CC
product: C=C=C(CC)C(=C)O
barrier: 40.9 kcal/mol
reaction energy: 5.0 kcal/mol

reactant: C=C1CC(O)=C1CC
product: CCC1=C(C)CC1=O
barrier: 70.8 kcal/mol
reaction energy: -16.2 kcal/mol

reactant: C=C1CC(O)=C1CC
product: C=C(C)C(=C=O)CC
barrier: 72.5 kcal/mol
reaction energy: -13.5 kcal/mol

reactant: C=C1CC(O)=C1CC
product: C.C=C1CC(=O)C1=C
barrier: 72.9 kcal/mol
reaction energy: 10.5 kcal/mol

reactant: C=C1CC(O)=C1CC
product: CCC1=C(O)C=C1C
barrier: 82.2 kcal/mol
reaction energy: 33.5 kcal/mol